Computed reactions, easiest found (electronic energies, gas phase; products apart; from a machine-learned potential)

Start: NC[N+]1(S[O-])N=N/C1=N\N

| product | reaction energy (kJ/mol) | barrier (kJ/mol) |
|---|---|---|
| N#N.NCN(C#[N+]N)S[O-] | -254 ± 9 | 20 ± 3 |
| N=N[C-]1N=N[N+]1(CN)SO | 33 ± 3 | 130 ± 3 |